Lowest calculated barriers found (electronic energies, gas phase; products apart; closed-shell steps only)

{"reactant": "N=C[C@]1(N)PCC[C@@H]1S", "reactions_kcal_mol": [{"product": "N/C=C(\\N)PCCC=S", "barrier": 28.8, "reaction_energy": 13.4, "error": 0.6}, {"product": "N[C@]12CNS[C@H]1CCP2", "barrier": 76.0, "reaction_energy": -3.3, "error": 0.7}, {"product": "N[C@@]12CNP1CC[C@@H]2S", "barrier": 87.7, "reaction_energy": -6.8, "error": 0.7}]}

* * *

{"reactant": "CC1(C=N)OCCO1", "reactions_kcal_mol": [{"product": "C/C(=C/N)OCC=O", "barrier": 55.0, "reaction_energy": 9.0, "error": 2.1}, {"product": "C=O.C=[O+][C-](C)C=N", "barrier": 68.1, "reaction_energy": 70.3, "error": 0.6, "type": "retro-[3+2] cycloaddition"}, {"product": "CC(=C=N)OCCO", "barrier": 76.8, "reaction_energy": 26.7, "error": 0.6}, {"product": "CC(=O)C=N.CC=O", "barrier": 82.5, "reaction_energy": 5.9, "error": 0.6, "type": "loss of acetaldehyde"}, {"product": "C1CO1.CC(=O)C=N", "barrier": 83.0, "reaction_energy": 32.2, "error": 0.6}]}

* * *

{"reactant": "C/C(P)=C/C(C)=C/O", "reactions_kcal_mol": [{"product": "CC(=P)/C=C(/C)CO", "barrier": 26.9, "reaction_energy": 1.6, "error": 0.6, "type": "[1,5] hydrogen shift"}, {"product": "CC1=C[C@](C)(P)[C@@H]1O", "barrier": 36.8, "reaction_energy": 7.8, "error": 0.6, "type": "ring closure (ring of 4)"}, {"product": "CC(=P)[C@H]1[C@H](C)[C@@H]1O", "barrier": 44.3, "reaction_energy": 9.8, "error": 2.1}, {"product": "C/C(P)=C/C(C)C=O", "barrier": 68.2, "reaction_energy": -4.4, "error": 0.6, "type": "[1,3] hydrogen shift"}]}

* * *

{"reactant": "CC1=CC(C)(Br)OC1", "reactions_kcal_mol": [{"product": "Br.Cc1coc(C)c1", "barrier": 18.7, "reaction_energy": 5.3, "error": 0.6, "type": "loss of hydrogen bromide"}, {"product": "CC1=CC(C)(Br)CO1", "barrier": 20.1, "reaction_energy": -0.3, "error": 0.6, "type": "[1,3] shift of a group"}, {"product": "C=C(C)C(Br)C(C)=O", "barrier": 45.9, "reaction_energy": 3.8, "error": 0.6}, {"product": "CC1=CC(CBr)OC1", "barrier": 59.0, "reaction_energy": 7.2, "error": 0.6}, {"product": "C.Cc1coc(Br)c1", "barrier": 81.2, "reaction_energy": 13.7, "error": 0.6, "type": "loss of methane"}]}

* * *

{"reactant": "CP1C=C(S)N=CO1", "reactions_kcal_mol": [{"product": "C/P=C\\C(S)=N/C=O", "barrier": 28.5, "reaction_energy": 24.2, "error": 0.6, "type": "ring opening"}, {"product": "CP1C=C([S-])[NH+]=CO1", "barrier": 29.7, "reaction_energy": 12.4, "error": 0.6, "type": "[1,3] hydrogen shift"}, {"product": "CC1N=C(S)C=PO1", "barrier": 54.1, "reaction_energy": 1.1, "error": 0.6, "type": "[1,5] shift of a group"}, {"product": "C#[N+]/C(S)=C\\P(C)[O-]", "barrier": 60.3, "reaction_energy": 52.0, "error": 0.6, "type": "ring opening"}, {"product": "C=PC/C(S)=N\\C=O", "barrier": 65.3, "reaction_energy": 25.6, "error": 0.6}, {"product": "C=P/C=C(/S)NC=O", "barrier": 66.8, "reaction_energy": 19.9, "error": 0.6}, {"product": "SC1=NCOP2CC12", "barrier": 69.0, "reaction_energy": 9.0, "error": 0.6}]}

* * *

{"reactant": "C=C=CNN(C)C(F)=C=C", "reactions_kcal_mol": [{"product": "C=C(C=N)C(=C)/C(F)=N\\C", "barrier": 20.4, "reaction_energy": -70.9, "error": 0.7, "type": "[3,3] sigmatropic shift"}, {"product": "C=C=C(F)N=C.C=CC=N", "barrier": 47.3, "reaction_energy": -23.7, "error": 0.8}, {"product": "C=C=C(F)N(C)/N=C/C=C", "barrier": 49.8, "reaction_energy": -24.6, "error": 0.7, "type": "[1,3] hydrogen shift"}]}